Calculated barriers (gas phase, electronic energies; relative to separate molecules; machine-learned potential, ±0.6 kcal/mol)

{"reactant": "CC/C(C)=N\\C=C(N)N", "reactions_kcal_mol": [{"product": "CCC1(C)N=CC1(N)N", "barrier": 51.9, "type": "ring closure (ring of 4)"}, {"product": "CC/C(C)=N\\C=C(\\[NH-])[NH3+]", "barrier": 53.1, "type": "[1,3] hydrogen shift"}, {"product": "C=C(CC)NC=C(N)N", "barrier": 66.5, "type": "[1,3] hydrogen shift"}]}

* * *

{"reactant": "C#CCC1=C=NCOC1", "reactions_kcal_mol": [{"product": "C#CCC(=C)C#N.C=O", "barrier": 9.4, "type": "retro-[4+2] cycloaddition"}, {"product": "C#CCC#CN=C.C=O", "barrier": 34.0, "type": "retro-[4+2] cycloaddition"}]}

* * *

{"reactant": "BN(C)[C@@H](S)[C@@H](C)CCl", "reactions_kcal_mol": [{"product": "BNC.CC(C=S)CCl", "barrier": 52.3}, {"product": "BN(C)C(S)C(=C)C.Cl", "barrier": 57.5, "type": "loss of hydrogen chloride"}, {"product": "BNC.C/C(=C/S)CCl", "barrier": 88.1}]}

* * *

{"reactant": "C/C(N)=N/O.NC(O)C[SiH3]", "reactions_kcal_mol": [{"product": "C/C(=N/O)OC(N)C[SiH3].N", "barrier": 49.3}, {"product": "CC(=N)N.NC(O)C[SiH2]O", "barrier": 61.3}]}